Calculated relative energies of isomers, kJ/mol (gas phase, no zero-point energy; best shapes found; ±3 kJ/mol)

C=C1OC/C1=C\C(C)=S < CC1=CC(CO)=C=CS1 < C#C/C(=C/C(C)=S)CO < C=C=C(CO)C1SC1=C < CC(=S)CC1=C=COC1
0, 28, 34, 81, 140

O=NOC[N+](=O)[O-] < O=[N+]([O-])C[N+](=O)[O-] < O=[N+](O)C=[N+]([O-])[O-]
0, 32, 70

C[C@]12CCC=C=C(Br)[C@H]1[C@@H]2S < C=CC=C=C(Br)[C@@]1(C)C[C@@H]1S < CC(C)(C=S)C/C=C\C#CBr < CC(CC=S)C/C=C\C#CBr < C[C@]1(/C=C/C=C=CBr)C[C@@H]1S < C[C@]1(/C=C\C=C=CBr)C[C@@H]1S < C[C@]1(C/C=C\C#CBr)C[C@@H]1S
0, 11, 14, 21, 23, 27, 47

CC(=N)C1(F)C=NCC1 < CC1=N[C@H]2NCC[C@@]12F < [C-]#[N+]CCC(F)C(C)=N < C[C@]1(N)[C@H]2N=CC[C@]21F
0, 42, 66, 68

COC(N)(OC)C(C)=N < C=C(N)C(N)(OC)OC < COC1(OC)NC1(C)N
0, 10, 61

CCOC1=CCNC1 < C=C1NCC1OCC < CCOC=C=CCN < C#CC(CN)OCC
0, 81, 109, 115